Computed reactions, easiest found (gas phase, electronic energies; reactants and products apart; closed-shell steps only)

# C[C@H]1C=CO[C@@](C)(Cl)[C@@H]1O
→ C=C(Cl)[C@H](O)[C@@H](C)CC=O: reaction energy 0.49 ± 0.03 eV   barrier 2.76 ± 0.03 eV
→ CC/C=C\OC(C)(Cl)C=O: reaction energy 0.74 ± 0.03 eV   barrier 4.12 ± 0.03 eV
→ C[C@@H](Cl)O/C=C\[C@H](C)C=O: reaction energy 0.61 ± 0.03 eV   barrier 4.19 ± 0.03 eV
# CP(C)c1cc(C2CC2)[nH]n1
→ C=CCc1cc(P(C)C)n[nH]1: reaction energy -0.25 ± 0.03 eV   barrier 2.76 ± 0.09 eV
→ CP(C)[n+]1[c-]cc(C2CC2)[nH]1: reaction energy 1.85 ± 0.03 eV   barrier 2.78 ± 0.03 eV
→ C=C/C=C1\CC(P(C)C)=NN1: reaction energy 0.58 ± 0.03 eV   barrier 3.90 ± 0.09 eV
# COC1=C(C)O/C1=C(\C)S
→ C=C(S)C1=C(OC)C(C)O1: reaction energy 0.01 ± 0.03 eV   barrier 3.07 ± 0.03 eV
→ C=C(S)[C-]1[OH+]C(C)=C1OC: reaction energy 2.69 ± 0.03 eV   barrier 3.17 ± 0.03 eV
→ CO[C@]12[C]O[C@@]1(C)[C@]2(C)S: reaction energy 2.14 ± 0.03 eV   barrier 4.00 ± 0.03 eV
# CC(C)C(=C=CC#N)CO
→ CC(C)[C@H]1/C(=C/C#N)[C@@H]1O: reaction energy 0.23 ± 0.03 eV   barrier 3.24 ± 0.03 eV
→ C=O.CC(C)C=C=CC#N: reaction energy 0.88 ± 0.03 eV   barrier 3.33 ± 0.03 eV
# NCOC1CCO1
→ C=N.O=CCCO: reaction energy 0.24 ± 0.02 eV   barrier 1.67 ± 0.02 eV
→ C=N.OC1CCO1: reaction energy 0.83 ± 0.02 eV   barrier 2.23 ± 0.02 eV
→ NCOCCC=O: reaction energy -0.44 ± 0.02 eV   barrier 2.29 ± 0.02 eV
→ C=C.NCOC=O: reaction energy -0.33 ± 0.02 eV   barrier 2.37 ± 0.02 eV
# OC[C@]12CC[C@H]1CCO2
→ C=CCCOC(=C)CO: reaction energy 0.74 ± 0.02 eV   barrier 3.40 ± 0.09 eV
→ C=C[C@@H]1CC[C@@]1(O)CO: reaction energy 0.48 ± 0.02 eV   barrier 3.67 ± 0.02 eV
→ C=C1CCC(O)CCO1: reaction energy -0.08 ± 0.02 eV   barrier 3.92 ± 0.02 eV
→ O/C=C1/CCCCCO1: reaction energy -0.15 ± 0.02 eV   barrier 4.19 ± 0.02 eV
→ C1C[C@@H]2CC[C@@H]2O1.C=O: reaction energy 1.10 ± 0.02 eV   barrier 4.58 ± 0.02 eV
# O=C=NC1(CS)CC1
→ CCC1=NC(=O)SC1: reaction energy -1.12 ± 0.02 eV   barrier 2.09 ± 0.03 eV
→ OC1=NC2(CC2)CS1: reaction energy -0.04 ± 0.02 eV   barrier 2.38 ± 0.02 eV
→ O=C1NC2(CC2)CS1: reaction energy -0.55 ± 0.02 eV   barrier 2.40 ± 0.03 eV
→ C=C/C(CS)=N\C=O: reaction energy 0.36 ± 0.02 eV   barrier 2.83 ± 0.09 eV
→ C=C(CS)COC#N: reaction energy 0.90 ± 0.02 eV   barrier 3.00 ± 0.02 eV
→ N#CO.SC=C1CC1: reaction energy 2.28 ± 0.02 eV   barrier 3.03 ± 0.02 eV
→ N#CO.SCC1=CC1: reaction energy 2.96 ± 0.02 eV   barrier 3.25 ± 0.02 eV
→ C=S.O=CN=C1CC1: reaction energy 2.51 ± 0.02 eV   barrier 3.36 ± 0.02 eV
# C=C1[C@H]2N[C@@]12C.FC1(S)CS1
→ CC1=C(C)[C@H](S[C@]2(F)CS2)N1: reaction energy -2.63 ± 0.03 eV   barrier 0.67 ± 0.04 eV
→ C[C@@]12NC=C1CC[C@@](F)(S)S2: reaction energy -3.21 ± 0.03 eV   barrier 2.07 ± 0.03 eV
# c1csc(-c2cc[nH]n2)c1
→ c1csc(-c2ccn[nH]2)c1: reaction energy 0.05 ± 0.03 eV   barrier 2.19 ± 0.03 eV
→ C1=C(c2cccs2)N=NC1: reaction energy 1.13 ± 0.03 eV   barrier 2.36 ± 0.03 eV
→ C1#[SH]=C(c2cc[nH]n2)C=C1: reaction energy 3.50 ± 0.03 eV   barrier 3.84 ± 0.03 eV
→ S=CC=C=Cc1cc[nH]n1: reaction energy 2.00 ± 0.03 eV   barrier 4.60 ± 0.03 eV
# CC1=NCNC(Cl)N1C
→ CC1=NCN=CN1C.Cl: reaction energy 0.51 ± 0.03 eV   barrier 0.45 ± 0.03 eV
→ C=N/C(C)=N/C.N=CCl: reaction energy 1.80 ± 0.03 eV   barrier 2.21 ± 0.03 eV
→ CN1C=NCNC1(C)Cl: reaction energy 0.02 ± 0.03 eV   barrier 2.83 ± 0.03 eV
→ C/C=N/CN/C(Cl)=N/C: reaction energy 0.57 ± 0.03 eV   barrier 3.78 ± 0.03 eV
# CC(C)SN1NO1.CC1C=C1CS
→ CC(C)SN1ON1[C@]1(CS)C[C@@H]1C: reaction energy -2.21 ± 0.04 eV   barrier 2.60 ± 0.04 eV
# NC/C(F)=C\Cl
→ Cl/C=C1\CN1.F: reaction energy 1.43 ± 0.02 eV   barrier 3.06 ± 0.02 eV
→ FC1(CCl)CN1: reaction energy 0.29 ± 0.02 eV   barrier 3.31 ± 0.02 eV
→ F.NCC#CCl: reaction energy 1.35 ± 0.02 eV   barrier 3.43 ± 0.02 eV
→ F.NC=C=CCl: reaction energy 0.95 ± 0.02 eV   barrier 3.43 ± 0.02 eV
→ NC/C(Cl)=C\F: reaction energy 0.03 ± 0.02 eV   barrier 4.01 ± 0.02 eV